Loss of ketene: 6 computed examples (electronic energies, gas phase; closed-shell steps only; ±0.7 kcal/mol)

barrier in kcal/mol
CC(=N)OCNC(C)=O | C=C=O.CC(=N)OCN | 80.5
C#COC(CBr)C(C)(O)O | C=C=O.CC(O)(O)/C=C\Br | 37.5
COC(=N)CC(C)=O | C=C(N)OC.C=C=O | 50.6
CC(C)CC(=N)OCC=O | C=C=O.CC(C)CC(N)=O | 76.3
C#COC(CBr)C(C)(O)O | C=C=O.CC(O)(O)/C=C/Br | 31.8
CC(=O)CCC(=N)OCOC(F)(F)F | C=C=O.CCC(=N)OCOC(F)(F)F | 98.7